Computed activation energies (gas phase, no zero-point energy; relative to separate molecules; closed-shell steps only; machine-learned potential)

CC/C=C(/N)O.O=c1ocns1

| product | barrier (kJ/mol) | kind |
|---|---|---|
| CC[C@@H](C(N)=O)[C@]1(O)OC=NS1 | 38 ± 4 | addition |
| CC[C@@H](C(=N)O)[C@]1(O)OC=NS1 | 71 ± 4 | addition |

C1=C(C2=CN2)C1.CN1C=NOC1

| product | barrier (kJ/mol) | kind |
|---|---|---|
| CN1CO[N-][C@@H]1[C@@H]1[NH+]=C1C1=CC1 | 104 ± 4 | addition |
| CN1CON(C2(C3=CN3)C=C2)C1 | 179 ± 4 | addition |

C=C=C1CC(=S)CC1OC

| product | barrier (kJ/mol) | kind |
|---|---|---|
| C=CC1=CCC(=S)C1.C=O | 188 ± 3 | loss of formaldehyde |

C[C@@H]1[C@H](S)[C@@]1(S)/N=C/Br

| product | barrier (kJ/mol) | kind |
|---|---|---|
| C[C@@H]1[C@H](S)[C@@]1([S-])/[NH+]=C/Br | 144 ± 3 | [1,3] hydrogen shift |
| CC(=C\S)/C(S)=N\CBr | 179 ± 9 |  |
| CC(CS)C(=S)/N=C/Br | 207 ± 3 |  |
| C=CC(S)/C(S)=N/CBr | 210 ± 3 |  |
| CC(C[S-])C(=[SH+])/N=C/Br | 230 ± 3 |  |

C/C(=N\[C@@H](N)S)[C@H](C)O

| product | barrier (kJ/mol) | kind |
|---|---|---|
| C/C(=N\[C@@H]([NH3+])[S-])[C@H](C)O | 119 ± 3 | [1,3] hydrogen shift |
| C/C(=N\C=N)C(C)O.S | 149 ± 3 | loss of hydrogen sulfide |
| C/C(O)=C(C)/N=C/N.S | 183 ± 3 | loss of hydrogen sulfide |
| C=C/C(C)=N/C(N)S.O | 310 ± 3 | loss of water |

COC(=S)N1OC1(C)C

| product | barrier (kJ/mol) | kind |
|---|---|---|
| CC(C)=O.COC1=NS1 | 93 ± 3 | loss of acetone |
| COC1=NC(C)(C)OS1 | 148 ± 9 | [1,3] shift of a group |
| CSC(=O)N1OC1(C)C | 216 ± 3 | [1,3] shift of a group |
| C=C(C)O/N=C(/S)OC | 218 ± 3 |  |
| C=C(C)N(O)C(=S)OC | 259 ± 3 |  |

CC1N=C1C#N.FC(Cl)=C1CC1

| product | barrier (kJ/mol) | kind |
|---|---|---|
| [C-]#[N+]C1([C@@](F)(Cl)[C@@H](C)C#N)CC1 | 203 ± 9 |  |

O=C=NC[C@@H]1C[C@H]2S[C@@H]12

| product | barrier (kJ/mol) | kind |
|---|---|---|
| O=C=NCC1[CH-][S+]=CC1 | 194 ± 9 | ring opening |
| O=C=NCC1C=C(S)C1 | 236 ± 9 |  |
| O=C=NC[C@@H]1C=C[C@H]1S | 263 ± 3 |  |
| O=C=NCC1=CC(S)C1 | 264 ± 3 |  |
| C=C1C[C@H]2S[C@@H]12.N#CO | 268 ± 3 |  |

CC(=O)Oc1cccc2ccccc12

| product | barrier (kJ/mol) | kind |
|---|---|---|
| C=C=O.Oc1cccc2ccccc12 | 289 ± 2 | loss of ketene |

CC/C(Cl)=C/N.OCC(=S)CO

| product | barrier (kJ/mol) | kind |
|---|---|---|
| CCC(Cl)(C=N)SC(CO)CO | 100 ± 4 | addition |
| CC[C@@H](Cl)[C@H](N)OCC(=S)CO | 157 ± 4 | addition |

COC1=C(C)OCSC(Cl)O1

| product | barrier (kJ/mol) | kind |
|---|---|---|
| CO/C=C(\C)OCSC(=O)Cl | 332 ± 4 |  |

CC1=C(/C(S)=C(\C)N)CSP1

| product | barrier (kJ/mol) | kind |
|---|---|---|
| C=C(N)/C(S)=C1/CSPC1C | 177 ± 3 | [1,5] hydrogen shift |
| C/C(N)=C1/S[C@@]12CSP[C@H]2C | 237 ± 3 |  |